Calculated reactions, lowest barriers found (gas phase, no zero-point energy; products apart)

{
 "reactant": "O=C(O)CC(=O)C1CO1",
 "reactions_kj_mol": [
  {
   "product": "C=C(O)C1CO1.O=C=O",
   "reaction_energy": 6,
   "barrier": 114,
   "error": 2,
   "type": "loss of carbon dioxide"
  },
  {
   "product": "O=C(O)/C=C(\\O)C1CO1",
   "reaction_energy": -14,
   "barrier": 264,
   "error": 2,
   "type": "[1,3] hydrogen shift"
  },
  {
   "product": "O=C(O)C/C(O)=C1/CO1",
   "reaction_energy": 80,
   "barrier": 304,
   "error": 2,
   "type": "[1,3] hydrogen shift"
  },
  {
   "product": "O.O=C=CC(=O)C1CO1",
   "reaction_energy": 114,
   "barrier": 305,
   "error": 2,
   "type": "loss of water"
  },
  {
   "product": "CC(=O)C1CO1.O=C=O",
   "reaction_energy": -33,
   "barrier": 306,
   "error": 2,
   "type": "loss of carbon dioxide"
  },
  {
   "product": "OC1(O)C/C(=C2/CO2)O1",
   "reaction_energy": 196,
   "barrier": 324,
   "error": 2
  }
 ]
}
{
 "reactant": "CC(=O)C(=O)C1CO1",
 "reactions_kj_mol": [
  {
   "product": "CC(=O)C(=O)CC=O",
   "reaction_energy": -103,
   "barrier": 220,
   "error": 9
  },
  {
   "product": "CC(=C=O)OCC=O",
   "reaction_energy": 56,
   "barrier": 223,
   "error": 1
  },
  {
   "product": "C=C(O)C(=O)C1CO1",
   "reaction_energy": 17,
   "barrier": 294,
   "error": 2,
   "type": "[1,3] hydrogen shift"
  }
 ]
}
{
 "reactant": "NC(=O)C1CO1",
 "reactions_kj_mol": [
  {
   "product": "N=C(O)C1CO1",
   "reaction_energy": 53,
   "barrier": 202,
   "error": 2,
   "type": "[1,3] hydrogen shift"
  },
  {
   "product": "N=C1OC1CO",
   "reaction_energy": 115,
   "barrier": 220,
   "error": 2
  },
  {
   "product": "NC(=O)CC=O",
   "reaction_energy": -92,
   "barrier": 244,
   "error": 9
  },
  {
   "product": "N/C(O)=C1/CO1",
   "reaction_energy": 165,
   "barrier": 294,
   "error": 2,
   "type": "[1,3] hydrogen shift"
  }
 ]
}